Lowest calculated barriers found (electronic energies, gas phase; products apart, ions in contact; from a machine-learned potential)

Reactions of CCSC(OC)N(N)S

| product | barrier (kJ/mol) | reaction energy (kJ/mol) | kind |
|---|---|---|---|
| CCSC(OC)N([NH3+])[S-] | 128 ± 3 | 76 ± 3 | [1,3] hydrogen shift |
| CCSC(N=[NH2+])OC.[SH-] | 176 ± 9 | 116 ± 3 | dissociation |
| CCSC=O.CN(N)S | 275 ± 3 | -5 ± 3 |  |
| CCS[C-](OC)N([NH3+])S | 280 ± 3 | 269 ± 3 | [1,3] hydrogen shift |
| CCSC.NN(S)C=O | 330 ± 3 | -43 ± 3 |  |